Easiest reactions found, calculated (gas phase, electronic energies; machine-learned potential, ±0.6 kcal/mol)

Start: CN1CCC=C(S)N1C

| product | barrier (kcal/mol) | reaction energy (kcal/mol) | kind |
|---|---|---|---|
| CN1CCC=C([S-])[NH+]1C | 29.9 | 11.7 | [1,3] hydrogen shift |
| CN1CCCC(=S)N1C | 43.5 | -17.3 | [1,3] hydrogen shift |
| C=N/C(S)=C\CCNC | 66.1 | -6.1 |  |
| C=NCC/C=C(/S)NC | 70.4 | -7.8 |  |